Lowest calculated barriers found (gas phase, no zero-point energy; reactants and products apart; closed-shell steps only)

{
 "reactant": "C1NC2CN1C2",
 "reactions_kcal_mol": [
  {
   "product": "C=NC/C=N\\C",
   "reaction_energy": -8.5,
   "barrier": 105.8,
   "error": 2.0
  }
 ]
}

---

{
 "reactant": "COC1C=COC([SiH3])=N1",
 "reactions_kcal_mol": [
  {
   "product": "CO/C=C/C=O.N#C[SiH3]",
   "reaction_energy": 1.1,
   "barrier": 27.1,
   "error": 0.6,
   "type": "retro-[4+2] cycloaddition"
  },
  {
   "product": "C=O.[SiH3]C1N=CC=CO1",
   "reaction_energy": 20.7,
   "barrier": 50.2,
   "error": 0.6,
   "type": "loss of formaldehyde"
  },
  {
   "product": "C#C.CO/C=N/C(=O)[SiH3]",
   "reaction_energy": 36.7,
   "barrier": 62.4,
   "error": 0.7,
   "type": "retro-[4+2] cycloaddition"
  },
  {
   "product": "COC1([SiH3])N=CC=CO1",
   "reaction_energy": 4.0,
   "barrier": 62.4,
   "error": 0.7,
   "type": "[1,3] shift of a group"
  }
 ]
}

---

{
 "reactant": "BO.CSC(=O)CB(O)O",
 "reactions_kcal_mol": [
  {
   "product": "CSC(CB(O)O)OBO",
   "reaction_energy": -43.6,
   "barrier": 17.1,
   "error": 0.7,
   "type": "addition"
  },
  {
   "product": "CSC(=O)CB(O)OBO.[H][H]",
   "reaction_energy": -15.8,
   "barrier": 28.2,
   "error": 0.7
  },
  {
   "product": "BOC(O)(CB(O)O)SC",
   "reaction_energy": 1.3,
   "barrier": 37.0,
   "error": 0.7,
   "type": "addition"
  },
  {
   "product": "BOB(O)O.CSC(C)=O",
   "reaction_energy": -24.9,
   "barrier": 44.8,
   "error": 0.7
  },
  {
   "product": "BOC(=O)CB(O)O.CS",
   "reaction_energy": 2.8,
   "barrier": 45.0,
   "error": 0.7
  },
  {
   "product": "B=O.CSC(=O)CB(O)O.[H][H]",
   "reaction_energy": 14.3,
   "barrier": 45.2,
   "error": 0.8,
   "type": "loss of hydrogen"
  }
 ]
}

---

{
 "reactant": "COOC(=O)CCO",
 "reactions_kcal_mol": [
  {
   "product": "C=O.O=C(O)CCO",
   "reaction_energy": -50.3,
   "barrier": 39.2,
   "error": 0.3,
   "type": "loss of formaldehyde"
  },
  {
   "product": "COOC1(O)CCO1",
   "reaction_energy": 20.9,
   "barrier": 58.1,
   "error": 0.3
  },
  {
   "product": "COO.O=C1CCO1",
   "reaction_energy": 23.9,
   "barrier": 58.6,
   "error": 0.3
  },
  {
   "product": "C=O.COOC(C)=O",
   "reaction_energy": 20.0,
   "barrier": 95.6,
   "error": 0.3,
   "type": "loss of formaldehyde"
  }
 ]
}

---

{
 "reactant": "CC1(C)CC(Cl)P1SS",
 "reactions_kcal_mol": [
  {
   "product": "CC1(C)CC(SS)P1Cl",
   "reaction_energy": -7.7,
   "barrier": 41.7,
   "error": 0.6
  },
  {
   "product": "CC1(C)CC1P(Cl)SS",
   "reaction_energy": -11.1,
   "barrier": 52.8,
   "error": 0.6
  },
  {
   "product": "CC1(C)CC(Cl)P(S)S1",
   "reaction_energy": -25.9,
   "barrier": 56.4,
   "error": 2.1
  },
  {
   "product": "CC1(C)C(Cl)CP1SS",
   "reaction_energy": -3.7,
   "barrier": 71.6,
   "error": 0.7
  },
  {
   "product": "CC1(C)C(CCl)P1SS",
   "reaction_energy": 2.3,
   "barrier": 73.0,
   "error": 0.6
  }
 ]
}

---

{
 "reactant": "CSC(=O)Cc1ccc(Cl)cc1.O=[O+][O-]",
 "reactions_kcal_mol": [
  {
   "product": "CSC(=O)C[C@]12C=CC(Cl)=C[C@H]1OOO2",
   "reaction_energy": -23.8,
   "barrier": 13.0,
   "error": 1.1,
   "type": "[3+2] cycloaddition"
  }
 ]
}